Computed reactions, easiest found (electronic energies, gas phase; reactants and products apart; closed-shell steps only; machine-learned potential)

product, reaction energy, barrier (kcal/mol)

# C=CC=C(O)O.N#CC1O[SiH2]1
C=C[C@H](C(=N)[C@@H]1O[SiH2]1)C(=O)O	-28.7 ± 0.8	15.5 ± 0.8  (addition)

# C[C@]1(F)O[C@H]1PON
CC(O)(F)/C=P\ON	-22.8 ± 0.6	47.7 ± 0.6
CC(O)(F)/C=P/ON	-19.6 ± 0.6	51.4 ± 0.6
CC(F)(C=O)PON	-12.0 ± 0.6	52.9 ± 0.6
C=C1OC1PON.F	+26.6 ± 0.6	57.8 ± 0.6  (loss of hydrogen fluoride)
C=C(F)C(O)PON	-4.3 ± 0.6	68.3 ± 0.6

# C=CC(=C\C)/C(C)=N\O
C=C/C(CC)=C(\C)N=O	+11.6 ± 0.6	38.9 ± 0.7  ([1,5] hydrogen shift)
C/C=C1/C(C)=NOC1C	-17.7 ± 0.6	50.2 ± 2.1